Isomers, calculated energies in kJ/mol (gas phase, electronic energies; best shapes found; ±2 kJ/mol)

CC/C(F)=C(/N)C=O < CC/C(F)=C(\N)C=O < CCC1(F)OC=C1N < CCC(F)OC=C=N
0, 10, 105, 122

CC(C)(C(O)=S)C(O)CS < CC(C)=C(O)SC(O)CS < CC(C)=C(O)SCC(O)S
0, 50, 59

NC1=CCC(=O)S1 < N=C1SCCC1=O < N=CC(=O)CC=S < N[C@]12S[C@H]1CC2=O < N=C1SC1CC=O < NC1(S)C=CC1=O < C=CSC(N)=C=O
0, 29, 118, 123, 131, 143, 163

CO[C@@]1(C)CCCO[C@@H]1C < C/C=C\[C@](C)(OC)[C@@H](C)O < C=C[C@](C)(OC)[C@@H](C)OC
0, 49, 96

CC(=S)OCC(=O)Cl ≈ OC1(Cl)COC(=S)C1 < O=C1COC(S)(Cl)C1 < C=C1OCC(O)(Cl)S1 < C=C(S)OCC(=O)Cl
0, 0, 17, 55, 74

C[C@]1(Br)CN[C@](C)(F)C1 < C=C(CF)C(C)(Br)CN < C[C@]1(Br)CN[C@]1(C)CF
0, 107, 124